Isomers by computed energy, kJ/mol (gas phase, electronic energies; best shapes found; machine-learned potential)

CC1(C)C(=S)N(O)[C@H]2C[C@H]21 < CC(C)(C1=NS1)C1CCO1 < CC(C)(C(=S)N=O)C1CC1 < CC(C)(C1CC1)N([O-])C#[S+]
0, 70 ± 9, 172 ± 9, 202 ± 9

C[C@H]1C(=N)N=C(N)[C@@H]1F < NC1=NC(N)=C(F)CC1 < NC1=NC(N)C(F)=CC1 < NC1=N[C@]2(N)C[C@@H]2[C@H]1F < N=C1N[C@]2(N)C[C@@H]2[C@H]1F < N=C(N)[C@H](F)[C@H]1CC1=N
0, 32 ± 3, 54 ± 3, 88 ± 3, 106 ± 3, 188 ± 3

C=C1COC(CO)=N1 < C=C1CN=C(CO)O1 < CC12CN1C(=O)CO2 < O=C(CO)N=C1CC1 < C=C=C/N=C(\O)CO < C=C1CN1C(=O)CO < CC1=[N+](/C([O-])=C/O)C1
0, 4 ± 2, 43 ± 2, 103 ± 2, 108 ± 3, 117 ± 2, 288 ± 9

C/C(OS)=C1\C=[NH+][N-]C1 < C=NNC=C=C(C)OS < C#CC(C)(CN=N)OS
0, 79 ± 3, 87 ± 3

CS/C=C(/O)CC(=N)F < CS[C@H]1C(=O)C[C@@]1(N)F < C=C(O)C(SC)C(=N)F < CS[C@H]1C(O)=C[C@@]1(N)F
0, 11 ± 3, 25 ± 3, 65 ± 3

NOC([O-])=C=C(CO)[NH+]=S < NOC#C/C(CO)=N\SO < NOC(O)=C=C(CO)N=S
0, 8 ± 9, 26 ± 9

C=C(O)C(=O)C(=C)CC < CC/C(C)=C1\OCC1=O < C=C(CC)C1=C(O)CO1 < CC/C(C)=C1/OC=C1O < C=C(CC)[C@]12OC[C@H]1O2
0, 53 ± 2, 140 ± 2, 153 ± 2, 182 ± 2

CNN[Si](=S)CC(F)F < C/N=N/[SiH](S)CC(F)F < C/[NH+]=N/[SiH]([S-])CC(F)F < CN/N=[Si](\S)CC(F)F
0, 64 ± 3, 90 ± 3, 139 ± 3

CC(C(=S)S)C(C)(C)C < CC(S)C(=S)C(C)(C)C ≈ C[C@H]1S[C@]1(S)C(C)(C)C
0, 19 ± 3, 19 ± 3

P=C1SS[C@H]2C[C@@H]12 < C=C(C=S)C(P)=S < PC1=C2CC2SS1
0, 59 ± 2, 128 ± 2